Computed reactions, easiest found (gas phase, no zero-point energy; ±0.6 kcal/mol)

Start: C[C@@]1(P)OC[C@H]1C=S

| product | reaction energy (kcal/mol) | barrier (kcal/mol) |
|---|---|---|
| CC(=P)OC/C=C/S | -7 | 33 |
| C=C(P)OC/C=C/S | -1 | 40 |
| CC(=P)C(C=S)CO | -9 | 45 |
| C=C(P)C(C=S)CO | -6 | 62 |